Substituent effects on [R]C1C=CCC1 with formic acid (addition), computed (gas phase, no zero-point energy; relative to separate molecules; lowest routes found)

R = cyanomethyl: N#CCC1C=CCC1.O=CO → N#CCC1=CC(C(O)O)CC1

barrier, kJ/mol
CC#CC1C=CCC1.O=CO → CC#CC1=CC(C(O)O)CC1: 165 ± 2
C1=CC(c2cccs2)CC1.O=CO → OC(O)C1C=C(c2cccs2)CC1: 170 ± 4
CCC1C=CCC1.O=CO → CCC1=CC(C(O)O)CC1: 171 ± 2
C1=CCCC1.O=CO → OC(O)C1C=CCC1: 173 ± 1
COC(=O)C1C=CCC1.O=CO → COC(=O)C1=CC(C(O)O)CC1: 176 ± 2
O=C(O)C1C=CCC1.O=CO → O=C(O)C1=CC(C(O)O)CC1: 176 ± 2
Fc1ccc(C2C=CCC2)cc1.O=CO → OC(O)C1C=C(c2ccc(F)cc2)CC1: 184 ± 4
N#CCC1C=CCC1.O=CO → N#CCC1=CC(C(O)O)CC1: 190 ± 3
BrC1C=CCC1.O=CO → OC(O)C1C=C(Br)CC1: 191 ± 3
FCC1C=CCC1.O=CO → OC(O)C1C=C(CF)CC1: 192 ± 3
O=CO.OC1C=CCC1 → OC1=CC(C(O)O)CC1: 203 ± 2